Loss of hydrogen bromide, calculated (gas phase, electronic energies; closed-shell steps only)

barrier in kJ/mol
- CC(Br)(CCO)N=S → Br.C/C(CC=O)=N/S: 105 ± 9
- CC(=O)CC(C)(N)Br → Br.C=C(N)CC(C)=O: 112 ± 2
- CCC(Br)C=C(C)C → Br.C=C(C)/C=C/CC: 147 ± 2
- CC[C@](CN)(CF)N[C@@H](O)Br → Br.CCC(CN)(CF)NC=O: 155 ± 3
- C=C(Br)C(S)[SiH2]OC → Br.C=C=C(S)[SiH2]OC: 265 ± 2
- C/C(Br)=C1\CNCC1=S → Br.C=C=C1CNCC1=S: 271 ± 4